Calculated relative energies of isomers, kJ/mol (gas phase, no zero-point energy; best shapes found; ±3 kJ/mol)

isomer,energy
CC(C)(N)CCC=O,0
CC1(N)CCCOC1,1
C=CCC(C)(N)CO,50
CCCOCC(C)=N,58
COCCCC(C)=N,68

isomer,energy
C=CCC(C)C(=O)C=S,0
CC1CCCOC1=C=S,16
S=C[C@@]12C[C@@H]1CCCO2,20
CC(C#CS)CCC=O,55
C=CCCCOC#CS,180

isomer,energy
C=C(C)C1CCOCN1,0
C=NC(CCO)C(=C)C,50
C=CC(NCO)C(=C)C,57

isomer,energy
Cc1cn(C)c(C)n1,0
C=C1N=C(C)CN1C,96
C=C1[N-]C(C)C=[N+]1C,258
C=C1C[NH+](C)C(=C)[N-]1,264
C=C1[N-]C(C)C[N+]1=C,297

isomer,energy
FC1=NC=CCC1F,0
FC1=CCCN=C1F,4
FC1=C(F)N=CCC1,27
FC1=NC[C@@H]2C[C@]12F,57
C=C/N=C(/F)C(=C)F,87

isomer,energy
O=C1OCCCCC1CCl,0
C=CCCC(Cl)CC(=O)O,15
C=CCCC(CCl)C(=O)O,19
C=C1CCC(CCl)C1(O)O,39
C=CCCC(CCl)=C(O)O,111

isomer,energy
CCC(CSC)C(=O)O,0
CCC(CSC)=C(O)O,90
CSCC1CCC1(O)O,103

isomer,energy
COC/[O+]=C/CC1CO1,0
COC[O+]1C[C@@H]1[C@@H]1CO1,96
COCOC[C@H]1[C@@H]2C[O+]12,156

isomer,energy
C[C@@H]1[C@H](O)OC=C(N)[C@@H]1P,0
CCC(P)/C(N)=C\OC=O,4
C[C@H](C=O)[C@@H](P)[C@H](N)C=O,19
C[C@H](C=O)[C@@H](P)/C(N)=C\O,52

isomer,energy
COCC(CN)C(=O)O,0
NCC1COCC1(O)O,26
COCC(CN)=C(O)O,85
COCC1CNC1(O)O,110